Calculated reactions (gas phase, electronic energies; relative to separate molecules; from a machine-learned potential)

Reactions of N=C(O)C(N)=O.N[C@]1(O)O[C@H]1O
→ NC(=O)C(=O)NC(O)C(N)(O)O: barrier 12.7 ± 0.8 kcal/mol

---

Reactions of C=C=C/N=C/C#CCN
→ C#C/C=N\CC#CCN: barrier 45.8 ± 0.6 kcal/mol
→ C=C=CNC=C=C=CN: barrier 59.7 ± 0.6 kcal/mol
→ C=C=CNC=C=C1CN1: barrier 61.1 ± 0.7 kcal/mol

---

Reactions of CC1C(F)=C[NH+]1[B-]1(C)CCC1=O
→ C/C=C(F)/C=[NH+]/[B-]1(C)CCC1=O: barrier 27.6 ± 0.8 kcal/mol
→ CC[B-](C)(C#[O+])N1C=C(F)C1C: barrier 42.7 ± 0.8 kcal/mol
→ CB(CCC=O)N1C=C(F)C1C: barrier 43.3 ± 0.8 kcal/mol
→ CB1NC(C)/C(F)=C\CCC1=O: barrier 65.0 ± 0.9 kcal/mol

---

Reactions of F[C@H]1C[C@H]2O[C@@H]12
→ FC1[CH-][O+]=CC1: barrier 44.0 ± 2.0 kcal/mol
→ O=C[C@H]1C[C@@H]1F: barrier 50.6 ± 0.4 kcal/mol
→ C=CO/C=C/F: barrier 52.6 ± 0.5 kcal/mol
→ O[C@@H]1C=C[C@@H]1F: barrier 65.6 ± 0.5 kcal/mol
→ C=C(F)CC=O: barrier 72.3 ± 0.4 kcal/mol

---

Reactions of CC(S)(C#N)OCO
→ CC(=S)C#N.OCO: barrier 38.8 ± 0.6 kcal/mol
→ C=O.CC(O)(S)C#N: barrier 50.7 ± 0.6 kcal/mol
→ CC(S)=C=N.O=CO: barrier 57.5 ± 0.6 kcal/mol
→ CC1(S)OCOC1=N: barrier 61.2 ± 0.6 kcal/mol
→ CC1(OCO)SC1=N: barrier 70.7 ± 0.6 kcal/mol

---

Reactions of CC/C(C)=C(\N=N)N(N)N
→ CC/C(C)=[C-]/[NH+](N)N.N#N: barrier 35.5 ± 0.7 kcal/mol
→ CCC1(C)NN=C1N(N)N: barrier 38.0 ± 0.8 kcal/mol

---

Reactions of C=C(C)N(C)P1NS1
→ C=C(C)N(C)/P=[NH+]/[S-]: barrier 25.6 ± 0.6 kcal/mol
→ C[C-](C)[N+](C)=P1=NS1: barrier 34.3 ± 0.6 kcal/mol
→ C[C-]1CSP(=N)=[N+]1C: barrier 34.8 ± 0.6 kcal/mol
→ CC1=[N+](C)P([S-])NC1: barrier 46.8 ± 0.8 kcal/mol
→ C=C(C)N(C)/P=N/S: barrier 57.3 ± 0.6 kcal/mol

---

Reactions of OB1OCC1=S.O[C@H]1C[C@H]1CS
→ OB(OCC=S)SC[C@@H]1C[C@@H]1O: barrier 33.5 ± 0.8 kcal/mol
→ OB(OCC=S)O[C@H]1C[C@H]1CS: barrier 34.5 ± 0.8 kcal/mol